Loss of hydrogen sulfide, calculated barrier and reaction energy (gas phase, electronic energies; products apart; closed-shell steps only)

(barrier, reaction energy; eV)
CN[C@@H](Cl)[C@@H](C)SS>>CNC(Cl)C(C)=S.S  3.22 ± 0.02  0.95 ± 0.03
CC[C@@](Cl)(CO)[C@@H](N)S>>CCC(Cl)(C=N)CO.S  2.03 ± 0.03  0.76 ± 0.03
CC(C)(S)/C=C\NCCO>>CC(C)=C/C=N/CCO.S  1.38 ± 0.03  0.64 ± 0.03
C/C(N)=N/CC(S)S>>C/C(N)=N/C=C/S.S  2.95 ± 0.09  0.72 ± 0.02
CS[C@@H](CN)[C@@H](C)S>>C=CC(CN)SC.S  2.93 ± 0.03  0.94 ± 0.02
CC(C)(Cl)C(C)(S)Cl>>C=C(Cl)C(C)(C)Cl.S  3.00 ± 0.09  0.87 ± 0.03
CC[C@@]1(S)CO[C@H](F)[C@@]1(C)O>>C/C=C1\CO[C@H](F)[C@@]1(C)O.S  2.99 ± 0.09  0.69 ± 0.03
C/C(=C(\O)SN)[C@@H](C)[C@@H](C)S>>C=CC(C)/C(C)=C(/O)SN.S  3.01 ± 0.04  1.02 ± 0.03
COC(C)(S)OCP>>C=C(OC)OCP.S  1.76 ± 0.02  0.98 ± 0.02
C[C@@H]1OS[C@]1(O)S>>CC1OSC1=O.S  1.79 ± 0.02  -0.04 ± 0.02